Calculated reactions, lowest barriers found (electronic energies, gas phase; products apart; machine-learned potential)

Reactant: C[C@@]1(Cl)N[C@@H](Br)C1=O
Product: CC1=NC(Br)C1=O.Cl
Reaction energy: 13.9 ± 0.6 kcal/mol
Barrier: 30.9 ± 0.6 kcal/mol

Reactant: C[C@@]1(Cl)N[C@@H](Br)C1=O
Product: Br.CC1(Cl)N=CC1=O
Reaction energy: 18.7 ± 0.6 kcal/mol
Barrier: 31.6 ± 0.6 kcal/mol

Reactant: C[C@@]1(Cl)N[C@@H](Br)C1=O
Product: CC(=N)C(=O)C(Cl)Br
Reaction energy: -6.2 ± 0.6 kcal/mol
Barrier: 51.4 ± 0.6 kcal/mol

Reactant: C[C@@]1(Cl)N[C@@H](Br)C1=O
Product: CC(Cl)=C=O.N=CBr
Reaction energy: 24.2 ± 0.6 kcal/mol
Barrier: 58.2 ± 2.1 kcal/mol

Reactant: C[C@@]1(Cl)N[C@@H](Br)C1=O
Product: C[C@]1(Br)N[C@H](Cl)C1=O
Reaction energy: -0.6 ± 0.6 kcal/mol
Barrier: 60.7 ± 0.7 kcal/mol

Reactant: C[C@@]1(Cl)N[C@@H](Br)C1=O
Product: C[C@@]1(Cl)N2[C@@H](Br)[C@@]21O
Reaction energy: 29.1 ± 0.6 kcal/mol
Barrier: 78.4 ± 0.6 kcal/mol

---

Reactant: C/N=C1/C[C@@H](N=O)[C@H]1Cl
Product: C[N-]C1=C[C@@H]([NH+]=O)[C@H]1Cl
Reaction energy: 26.7 ± 2.1 kcal/mol
Barrier: 44.0 ± 0.6 kcal/mol

Reactant: C/N=C1/C[C@@H](N=O)[C@H]1Cl
Product: C=NC1=CC(N=O)C1.Cl
Reaction energy: 17.8 ± 0.6 kcal/mol
Barrier: 58.4 ± 0.6 kcal/mol

Reactant: C/N=C1/C[C@@H](N=O)[C@H]1Cl
Product: C/N=C1/C/C(=N/O)C1Cl
Reaction energy: -15.6 ± 0.6 kcal/mol
Barrier: 62.6 ± 0.6 kcal/mol

Reactant: C/N=C1/C[C@@H](N=O)[C@H]1Cl
Product: CNC1=C[C@@H](N=O)[C@H]1Cl
Reaction energy: 0.1 ± 0.6 kcal/mol
Barrier: 77.0 ± 0.6 kcal/mol